Isomers, calculated energies in kJ/mol (electronic energies, gas phase; best shapes found; machine-learned potential)

| isomer | energy |
|---|---|
| CC1=NCS1 | 0 |
| C=NC(C)=S | 10 ± 2 |
| C=C1NCS1 | 50 ± 1 |

---

| isomer | energy |
|---|---|
| [SiH3][C@@H]1CCC=C[C@H]1CCl | 0 |
| [SiH3]/C=C/CC/C=C\CCl | 83 ± 3 |
| [SiH3]/C=C\CC/C=C/CCl | 86 ± 3 |
| C=CCC(CCl)C(=C)[SiH3] | 88 ± 3 |

---

| isomer | energy |
|---|---|
| CC1(F)N=CC=C(S)O1 | 0 |
| C/C(F)=N/C=C\C(=O)S | 7 ± 3 |
| CC1=NC=CC(F)(S)O1 | 8 ± 3 |
| CC1(S)C=CN=C(F)O1 | 13 ± 3 |
| CC1(F)N=CC=C([S-])[OH+]1 | 144 ± 3 |

---

| isomer | energy |
|---|---|
| C=N/C(F)=C/S | 0 |
| C=N/C(F)=C\S | 3 ± 2 |
| FC1=NCC1S | 13 ± 2 |
| F[C@@H]1N2C[C@@]12S | 120 ± 2 |

---

| isomer | energy |
|---|---|
| C=C1C(F)=C(Br)OC1N | 0 |
| N/C=C1\CC1(F)C(=O)Br | 43 ± 3 |
| NC#CC/C(F)=C(\O)Br | 121 ± 3 |
| N=C[C@@]12C[C@]1(F)[C@@]2(O)Br | 151 ± 3 |

---

| isomer | energy |
|---|---|
| C=COC1OC=CC=C1N | 0 |
| C[C@@H]1O[C@@]12OCC=CC2=N | 15 ± 3 |
| C=COC1=C(N)C=CCO1 | 35 ± 3 |
| C=C[NH2+]C1=C([O-])OCC=C1 | 66 ± 3 |
| C=CO[C@@]12OC[C@@H]1CC2=N | 133 ± 3 |

---

| isomer | energy |
|---|---|
| C=C(C)C1CC=CCC1 | 0 |
| C/C=C/C1CC=CCC1 | 0 |
| C1CC12[C@H]1CC[C@@H]2CC1 | 6 ± 2 |
| C1=CCC(C2CC2)CC1 | 31 ± 2 |

---

| isomer | energy |
|---|---|
| C/C=C(/C)C(CCl)OC(=O)F | 0 |
| CC/C(C)=C(/Cl)COC(=O)F | 5 ± 3 |
| CC/C(C)=C\C(Cl)OC(=O)F | 6 ± 3 |
| CCC(C)/C(=C/Cl)OC(=O)F | 20 ± 3 |
| CC[C@@]1(C)[C@H](Cl)[C@H]1OC(=O)F | 43 ± 3 |

---

| isomer | energy |
|---|---|
| C#CCC1C=CCCC1 | 0 |
| C#CCC(C=C)CC=C | 98 ± 2 |
| C1=C[C@@H]2CCCC[C@@H]2C=1 | 149 ± 8 |

---

| isomer | energy |
|---|---|
| CC(=O)C1CC=CCC1 | 0 |
| O=CCC1CC=CCC1 | 27 ± 2 |
| OC/C=C1/CC=CCC1 | 75 ± 2 |
| C1=CC[C@@H]([C@H]2CO2)CC1 | 117 ± 2 |